Lowest calculated barriers found (gas phase, no zero-point energy; reactants and products apart)

From COC1(C)[BH2-][NH2+]1.O=C(F)N=S

| product | barrier (kcal/mol) | reaction energy (kcal/mol) | kind |
|---|---|---|---|
| COC1(C)N[BH-]1/[S+]=N\C(O)F | 30 ± 2 | -18 ± 2 |  |
| COC1(C)[NH2+][BH-]1OC(F)N=S | 44 ± 2 | -36 ± 2 | addition |
| COC1(C)[NH2+][BH-]1C1(F)ON1S | 48 ± 2 | 7 ± 2 |  |
| CC1(OC/[N+]([S-])=C(\O)F)[BH2-][NH2+]1 | 51 ± 2 | -22 ± 2 | addition |

---

From CO[C@@H]1O[C@@H](O)S/C1=C/S

| product | barrier (kcal/mol) | reaction energy (kcal/mol) | kind |
|---|---|---|---|
| CO.OC1OC=C(C=S)S1 | 34 ± 1 | 14 ± 1 | loss of methanol |
| COC(OC=O)/C(S)=C\S | 43 ± 1 | -1 ± 1 |  |
| COC(O)/C(=C\S)SC=O | 47 ± 1 | 3 ± 1 |  |
| C=O.OC1OC=C(CS)S1 | 56 ± 1 | 17 ± 1 | loss of formaldehyde |

---

From OC[F+][Al-]([Cl])([Cl])[Cl]

| product | barrier (kcal/mol) | reaction energy (kcal/mol) | kind |
|---|---|---|---|
| OC[Cl+][Al-]([F])([Cl])[Cl] | 23 ± 1 | -5 ± 1 | [1,3] shift of a group |